Calculated reactions, lowest barriers found (gas phase, electronic energies; products apart)

Start: CCO[C@@](C)(O)[C@](C)(F)S

| product | barrier (kcal/mol) | reaction energy (kcal/mol) | kind |
|---|---|---|---|
| CC(=O)C(C)(F)S.CCO | 45.2 ± 0.7 | +13.4 ± 0.7 | loss of ethanol |
| CCOC(C)(O)C(C)=S.F | 48.8 ± 0.7 | +11.2 ± 0.7 | loss of hydrogen fluoride |
| C=C(S)C(C)(O)OCC.F | 65.3 ± 0.7 | +15.3 ± 0.7 | loss of hydrogen fluoride |
| C=C(F)C(C)(O)OCC.S | 67.2 ± 0.7 | +24.9 ± 0.7 | loss of hydrogen sulfide |
| C=C(OCC)C(C)(F)S.O | 67.9 ± 0.7 | +19.8 ± 0.7 | loss of water |
| C.CCOC(=O)C(C)(F)S | 83.3 ± 0.7 | -0.3 ± 0.7 | loss of methane |

Start: CC#C/C(=C\Cl)N(N)S

| product | barrier (kcal/mol) | reaction energy (kcal/mol) | kind |
|---|---|---|---|
| CC#C/C(=C\Cl)N([NH3+])[S-] | 30.8 ± 0.6 | +20.8 ± 0.6 | [1,3] hydrogen shift |
| C=C=C=C(CCl)N(N)S | 67.0 ± 0.6 | +7.4 ± 0.6 | [1,5] hydrogen shift |
| CC1=C=C(CCl)N(S)N1 | 87.5 ± 0.6 | -4.0 ± 0.6 |  |

Start: C=C(CC)N1C2N=S21

| product | barrier (kcal/mol) | reaction energy (kcal/mol) | kind |
|---|---|---|---|
| C=C(CC)/N=C/N=S | 24.9 ± 2.1 | +8.6 ± 2.1 |  |
| C#N.CCC1=NSC1 | 41.3 ± 0.7 | -3.3 ± 0.6 | loss of hydrogen cyanide |
| CCC1=NC=NSC1 | 44.2 ± 2.1 | -33.9 ± 0.6 |  |

Start: C=C1SN[Si@@H](C)C[C@@H]1C

| product | barrier (kcal/mol) | reaction energy (kcal/mol) | kind |
|---|---|---|---|
| CC(=S)C(C)C[Si](C)=N | 52.6 ± 0.6 | +21.5 ± 0.6 |  |
| C[C@H]1C[Si@H](C)N2S[C@@]12C | 79.3 ± 0.7 | +5.0 ± 0.6 |  |
| C.C=C1SN=[SiH]CC1C | 82.1 ± 0.6 | +45.9 ± 0.6 | loss of methane |
| C=C(S/N=[SiH]/C)C(C)C | 87.1 ± 0.6 | +40.4 ± 0.6 |  |